Computed reactions, easiest found (gas phase, no zero-point energy; reactants and products apart)

NC1OCC(=S)CO1
1. N[C@H]1OC[C@H]2S[C@H]2O1; activation energy 1.94 ± 0.02 eV   ΔE = -0.01 ± 0.02 eV
2. N[C]OCC(=S)CO; activation energy 2.11 ± 0.03 eV   ΔE = +1.22 ± 0.03 eV
3. N=COCC(=S)CO; activation energy 2.13 ± 0.02 eV   ΔE = +0.16 ± 0.03 eV
4. C=C(COC=O)SN; activation energy 2.17 ± 0.02 eV   ΔE = -0.07 ± 0.02 eV
5. C=C(S)COC(N)=O; activation energy 2.32 ± 0.02 eV   ΔE = -1.09 ± 0.02 eV
6. NC1OC=C(S)CO1; activation energy 2.60 ± 0.02 eV   ΔE = -0.17 ± 0.02 eV
7. NC=O.S=C1COC1; activation energy 3.42 ± 0.02 eV   ΔE = +0.86 ± 0.02 eV

---

CC(N)CCP.S/N=N/C1CC1
1. CC(N)CCP[NH+]([N-]S)C1CC1; activation energy 1.68 ± 0.09 eV   ΔE = +0.48 ± 0.04 eV